Computed reactions and their energies (electronic energies, gas phase; reactants and products apart; closed-shell steps only)

CC(C=O)(ON)SS
→ CC(=O)C=O.NSS: ΔE -22.9 ± 0.6 kcal/mol
→ C/C(=C\O)SS.N=O: ΔE +31.8 ± 0.6 kcal/mol
→ CC(=O)SS.NC=O: ΔE -51.0 ± 0.6 kcal/mol
→ CC(=S)ON.O=CS: ΔE +6.3 ± 0.6 kcal/mol

---

CB/C(F)=C/C.N[C@@H]1C[C@@H]1NF
→ CB[C@@H](F)[C@H](C)N(F)[C@H]1C[C@H]1N: ΔE -14.6 ± 0.8 kcal/mol

---

C=C1OC1N
→ C=C([O-])C=[NH2+]: ΔE -6.5 ± 0.4 kcal/mol
→ NC1CC1=O: ΔE +0.6 ± 0.3 kcal/mol
→ CC(=O)C=N: ΔE -30.5 ± 0.4 kcal/mol
→ N/C=C1\CO1: ΔE +11.5 ± 0.4 kcal/mol
→ [O-]C1=C[NH2+]C1: ΔE +15.0 ± 0.3 kcal/mol
→ C=C(N)C=O: ΔE -30.6 ± 0.3 kcal/mol

---

O=C(O)C#COC[SiH3]
→ C=[SiH2].O=C=CC(=O)O: ΔE -8.9 ± 0.6 kcal/mol
→ OC(=C=C1CO1)O[SiH3]: ΔE +2.5 ± 0.6 kcal/mol
→ OC(O)=C=C1OC1[SiH3]: ΔE +25.1 ± 0.6 kcal/mol
→ OC1C#COC[SiH2]O1: ΔE -5.3 ± 0.6 kcal/mol

---

CC(=O)[C@@]1(C)CC[C@H]1C
→ C=CCC/C(C)=C(/C)O: ΔE +9.7 ± 0.4 kcal/mol
→ C=C(C)C(C)=O.C=CC: ΔE +19.2 ± 0.4 kcal/mol
→ C=C=O.C[C@@H]1CC[C@H]1C: ΔE +29.3 ± 0.4 kcal/mol

---

C[C@@H]1PC(=O)[C@@H]1CCl
→ C=CC(C)PC(=O)Cl: ΔE -1.7 ± 0.6 kcal/mol
→ CC=P.O=C=CCCl: ΔE +33.3 ± 0.6 kcal/mol
→ C/C=C\CCl.O=C=P: ΔE +18.8 ± 0.6 kcal/mol
→ C=C1C(=O)PC1C.Cl: ΔE +17.1 ± 0.6 kcal/mol
→ C[C@@H]1PC(=O)C[C@@H]1Cl: ΔE -15.1 ± 0.6 kcal/mol
→ CC(P)C(=C=O)CCl: ΔE +10.1 ± 0.6 kcal/mol
→ C[C@H]1[C@@H](CCl)P1C=O: ΔE +5.7 ± 0.6 kcal/mol
→ C[C@@H]1P=C(O)[C@@H]1CCl: ΔE +7.0 ± 0.6 kcal/mol
→ CC1PC(O)=C1CCl: ΔE +9.0 ± 0.6 kcal/mol

---

CO[C@@H]1O[C@H](N)C=CB1C
→ COC1=[O+]C(N)C=C[BH-]1C: ΔE +4.3 ± 0.7 kcal/mol
→ COC1OC(=[NH2+])C=C[BH-]1C: ΔE +8.5 ± 0.7 kcal/mol
→ COC1OC2C3C[B-]1(C)[NH+]32: ΔE +9.0 ± 0.7 kcal/mol
→ C[NH2+]C1C=C[B-]2(C)OC2O1: ΔE +3.7 ± 0.7 kcal/mol
→ C[B-]12CC3C[O+]1C2OC3N: ΔE -16.1 ± 0.7 kcal/mol

---

O=C1NCOC1=S
→ C=[NH+]C(=O)C(=O)[S-]: ΔE +35.6 ± 0.5 kcal/mol
→ OC1=NCOC1=S: ΔE +2.6 ± 0.5 kcal/mol
→ C=O.N=C([O-])C#[S+]: ΔE +77.9 ± 0.5 kcal/mol
→ O=CNC(=O)C=S: ΔE +2.4 ± 0.5 kcal/mol
→ O=C=NCOC=S: ΔE +7.8 ± 0.5 kcal/mol

---

CC1N=C(O)S1.NC(F)N=O
→ CC1NC(=O)S1.N/C(F)=N\O: ΔE -37.4 ± 0.8 kcal/mol

---

C=C=C(NC)/C(C)=N/C
→ C=C=C([N-]C)/C(C)=[NH+]/C: ΔE +29.4 ± 0.6 kcal/mol

---

C#C/C=C/N.O=NC1=NC1
→ [NH2+]=CC=C=CN1C/C1=N\[O-]: ΔE +0.8 ± 0.7 kcal/mol

---

CC/C(Cl)=C(/O)CCN
→ C=C(O)C(Cl)CC.C=N: ΔE +25.0 ± 0.6 kcal/mol
→ C=C/C(O)=C(/Cl)CC.N: ΔE +12.8 ± 0.6 kcal/mol
→ CCC(=C=O)CCN.Cl: ΔE +17.1 ± 0.6 kcal/mol
→ CC=C=C(O)CCN.Cl: ΔE +32.8 ± 0.6 kcal/mol
→ CCC(Cl)=C=CCN.O: ΔE +32.4 ± 0.6 kcal/mol
→ CCC(Cl)=C=O.CCN: ΔE +28.5 ± 0.6 kcal/mol
→ C=N.CC/C(Cl)=C(\C)O: ΔE +21.6 ± 0.6 kcal/mol